CCBr with 8 partners: lowest calculated barriers found (gas phase, electronic energies; relative to the pair in contact; products in contact; from a machine-learned potential, ±0.5 kcal/mol)

| partner | products | barrier (kcal/mol) | reaction energy (kcal/mol) |
|---|---|---|---|
| fluoride | CCF.[Br-] | 3.5 | -29.3 |
| methanethiolate | CCSC.[Br-] | 5.5 | -34.4 |
| acetaldehyde enolate | C=COCC.[Br-] | 7.7 | -29.3 |
| nitrite | CC[N+](=O)[O-].[Br-] | 9.5 | -21.9 |
| azide ion | CCN=[N+]=[N-].[Br-] | 11.6 | -17.7 |
| acetate | CCOC(C)=O.[Br-] | 11.8 | -17.3 |
| chloride | CCCl.[Br-] | 12.7 | -2.7 |
| dihydrogen phosphate | CCOP(=O)(O)O.[Br-] | 19.4 | 0.2 |